Calculated barriers (electronic energies, gas phase; closed-shell steps only; machine-learned potential, ±0.6 kcal/mol)

product, barrier (kcal/mol)

C=C[SiH](CC)COC
CC[Si@H]1[C@@H](C)[C@@H]1OC	63.9
C/C=[SiH]/COC.C=C	64.0  (loss of ethylene)
C=C[SiH](CCC)OC	70.5
C=C[Si](=C)CC.CO	72.5  (loss of methanol)
C=C[Si](C)(CC)OC	82.7
COC[SiH]1CCCC1	98.0